Calculated relative energies of isomers, kJ/mol (gas phase, no zero-point energy; best shapes found)

| isomer | energy |
|---|---|
| C#C/C=C\C=C\CC | 0 |
| C#C/C=C/C=C\CC | 6 ± 1 |
| C#C[C@H]1[C@H]2[C@H](CC)[C@@H]12 | 130 ± 1 |
| C=C=CC1C=C1CC | 141 ± 1 |

| isomer | energy |
|---|---|
| C=CC1CCOC1 | 0 |
| C=CC(C=C)CO | 37 ± 1 |
| C=C[C@H]1CO[C@@H]1C | 59 ± 1 |
| C=C[C@H]1CO[C@H]1C | 63 ± 1 |
| OC[C@@H]1[C@@H]2CC[C@H]12 | 87 ± 1 |

| isomer | energy |
|---|---|
| C/C=C/C(Br)=C/SCC(C)=O | 0 |
| C=C/C=C(/Br)CSCC(C)=O | 9 ± 3 |
| C/C=C\C(Br)=C\SCC(C)=O | 12 ± 3 |

| isomer | energy |
|---|---|
| COC/C=C\C=C/C1CO1 | 0 |
| COC[C@H]1[C@@H]2[C@@H](CC=O)[C@H]12 | 10 ± 2 |
| COC[C@H]1[C@@H]2/C(=C/CO)[C@H]12 | 82 ± 2 |
| COC[C@H]1[C@H]2[C@@H]1[C@@H]2[C@H]1CO1 | 101 ± 2 |

| isomer | energy |
|---|---|
| CO/C=C/C=C\N | 0 |
| CO/C=C/C=C/N | 2 ± 2 |
| COC1=CC(N)C1 | 42 ± 2 |
| CO[C@H]1[C@@H]2[C@H](N)[C@H]12 | 141 ± 2 |

| isomer | energy |
|---|---|
| C/C=C(\C=O)C(C)(N)F | 0 |
| C=C/C(=C/O)C(C)(N)F | 17 ± 3 |
| C[C@](N)(F)C1=CC[C@H]1O | 68 ± 3 |
| C[C@](N)(F)[C@]12CC[C@H]1O2 | 107 ± 3 |

| isomer | energy |
|---|---|
| C=C(C)/N=C(/C)C(=O)Cl | 0 |
| CC1=NC(C)=C(Cl)OC1 | 10 ± 3 |
| C=C1COC(Cl)C(C)=N1 | 11 ± 3 |
| C[C@H]1N=C2C[C@H]2O[C@H]1Cl | 176 ± 3 |
| C[C@]12CC(=N1)CO[C@H]2Cl | 234 ± 3 |

| isomer | energy |
|---|---|
| CC(Cl)(C=C=O)/N=C/N | 0 |
| CC(=C=C=O)NC(N)Cl | 52 ± 3 |
| CC(Cl)(C#CO)/N=C/N | 146 ± 3 |
| CC(Cl)(C#CO)NC=N | 158 ± 3 |

| isomer | energy |
|---|---|
| CC(=O)/C=C\C=C\B(O)O | 0 |
| CC(=O)[C@@H]1[C@@H]2[C@@H](B(O)O)[C@H]12 | 125 ± 3 |
| C=C(O)[C@@H]1[C@@H]2[C@@H](B(O)O)[C@H]12 | 178 ± 3 |
| C/C(O)=C1/[C@H]2[C@H](B(O)O)[C@@H]12 | 200 ± 3 |

| isomer | energy |
|---|---|
| CC1=C(F)CCNC1 | 0 |
| C=C(C)C(F)CC=N | 44 ± 2 |
| C=C/C(F)=C(/C)CN | 58 ± 2 |
| C=NC/C(C)=C(\C)F | 70 ± 2 |
| C=NCC(C)C(=C)F | 76 ± 2 |
| C/C=C(/F)C1(C)CN1 | 106 ± 2 |